Retro-[2+2] cycloaddition, calculated (electronic energies, gas phase; products apart; closed-shell steps only)

reaction energy, barrier in kJ/mol
C1NCO1 → C=N.C=O: 10 ± 1, 169 ± 1
C=C(SC)C1(C)NCO1 → C=C(SC)C(C)=O.C=N: -5 ± 3, 180 ± 3
NC[C@]1(C=O)ON[C@@H]1O → N=CO.NCC(=O)C=O: -151 ± 3, 152 ± 9
C=C(SC)C1(C)NCO1 → C=C(SC)C(C)=N.C=O: 3 ± 3, 144 ± 3
C=C(C)C1(CCC)OCS1 → C=C(C)C(=S)CCC.C=O: 36 ± 3, 164 ± 3
CC[C@]1(C)SC[C@H]1C → C/C=C(\C)CC.C=S: 134 ± 2, 240 ± 9